Calculated reactions, lowest barriers found (gas phase, no zero-point energy; reactants and products apart; closed-shell steps only; from a machine-learned potential)

Start: CO/C(=N/BN)C(C)=O
- COC1=C(C)OB(N)N1: reaction energy -1.23 ± 0.03 eV; barrier 1.46 ± 0.03 eV
- COC1=NBNC1(C)O: reaction energy +0.08 ± 0.03 eV; barrier 2.28 ± 0.03 eV
- CC(=O)C(=O)N(C)BN: reaction energy -0.77 ± 0.03 eV; barrier 2.46 ± 0.03 eV
- COC1=NB(N)OC1C: reaction energy -1.74 ± 0.03 eV; barrier 2.57 ± 0.03 eV
- C.COC1=NBNC1=O: reaction energy +0.29 ± 0.03 eV; barrier 3.74 ± 0.03 eV

* * *

Start: C=C(Cl)C(CC)(CC)SC
- C=S.CCC(CC)=C(C)Cl: reaction energy +0.86 ± 0.03 eV; barrier 1.76 ± 0.03 eV
- CC[C@]1(SC)CC[C@]1(C)Cl: reaction energy -0.18 ± 0.03 eV; barrier 2.99 ± 0.09 eV
- CC[C@]1(SC)[C@@H](C)[C@]1(C)Cl: reaction energy +0.01 ± 0.03 eV; barrier 3.25 ± 0.09 eV

* * *

Start: CC(Cl)C[SiH3].CCC(C)N=S
- CC[C@H](C)N(S)[SiH2]C[C@@H](C)Cl: reaction energy -2.38 ± 0.09 eV; barrier 1.61 ± 0.11 eV

* * *

Start: CO[C@H]1N[C@@]1(Cl)OC
- COC1=NC1OC.Cl: reaction energy +0.71 ± 0.02 eV; barrier 1.44 ± 0.03 eV
- CO.COC1(Cl)C=N1: reaction energy +1.07 ± 0.03 eV; barrier 2.56 ± 0.02 eV
- CO.COC1N=C1Cl: reaction energy +1.08 ± 0.02 eV; barrier 2.78 ± 0.02 eV
- CNC(Cl)(C=O)OC: reaction energy -1.15 ± 0.02 eV; barrier 3.05 ± 0.02 eV

* * *

Start: CC(C)=NNC(C)N
- CC(C)=N[N-]C(C)[NH3+]: reaction energy +2.08 ± 0.03 eV; barrier 2.23 ± 0.03 eV
- C/C=N\N=C(C)C.N: reaction energy +0.46 ± 0.02 eV; barrier 2.32 ± 0.02 eV
- CC(C)N=N.CC=N: reaction energy +1.10 ± 0.02 eV; barrier 2.34 ± 0.02 eV
- C=C(C)NNC(C)N: reaction energy +0.45 ± 0.02 eV; barrier 2.97 ± 0.02 eV

* * *

Start: C=C(CC)C(O)OC
- C=C(C=O)CC.CO: reaction energy +0.41 ± 0.01 eV; barrier 1.91 ± 0.01 eV
- C=O.CC/C(C)=C\O: reaction energy +0.60 ± 0.01 eV; barrier 2.16 ± 0.01 eV
- C=O.CC/C(C)=C/O: reaction energy +0.60 ± 0.01 eV; barrier 2.23 ± 0.01 eV
- CC[C@]1(C)O[C@H]1OC: reaction energy +0.35 ± 0.01 eV; barrier 2.81 ± 0.01 eV
- CC[C@]1(C)O[C@@H]1OC: reaction energy +0.35 ± 0.01 eV; barrier 3.01 ± 0.01 eV
- C=CCC.COC=O: reaction energy +0.06 ± 0.01 eV; barrier 3.57 ± 0.01 eV

* * *

Start: ClC1=CNOC1.O=C1NCCN1
- OC1(C2(Cl)C=NOC2)NCCN1: reaction energy -0.40 ± 0.04 eV; barrier 1.35 ± 0.04 eV
- OC1(N2C=C(Cl)CO2)NCCN1: reaction energy +0.29 ± 0.04 eV; barrier 1.42 ± 0.04 eV
- ClC1=CNOC1.OC1=NCCN1: reaction energy +0.70 ± 0.04 eV; barrier 2.21 ± 0.04 eV
- ClC1(OC2NCCN2)C=NOC1: reaction energy +0.19 ± 0.04 eV; barrier 2.70 ± 0.04 eV
- O=C1NCCN1C1(Cl)CNOC1: reaction energy -1.18 ± 0.04 eV; barrier 2.96 ± 0.04 eV

* * *

Start: CN(C=N)C(=O)Cl
- C#N.C/N=C(/O)Cl: reaction energy +1.08 ± 0.02 eV; barrier 1.64 ± 0.02 eV
- C#N.CN=C=O.Cl: reaction energy +0.97 ± 0.02 eV; barrier 2.27 ± 0.02 eV
- CO/C(Cl)=N/C=N: reaction energy +0.89 ± 0.02 eV; barrier 3.26 ± 0.02 eV
- CCl.N=CN=C=O: reaction energy +0.64 ± 0.02 eV; barrier 3.78 ± 0.02 eV